[1,3] shift of a group: 15 computed examples (electronic energies, gas phase; closed-shell steps only)

reaction energy, barrier in eV
CC1(CF)OC1=S | CC1(CF)SC1=O | -0.70 ± 0.02 | 0.73 ± 0.02
C/C(Br)=C(/F)C1PC1=O | CC1(Br)PC(=O)C=C1F | -1.55 ± 0.03 | 1.38 ± 0.09
CNC(C)NC#N | CNC(C)N=C=N | 0.14 ± 0.02 | 1.55 ± 0.02
C/[O+]=C/C1CC1 | C[O+]1C=CCC1 | 0.20 ± 0.01 | 1.61 ± 0.01
S=NC1OCO1 | C1=NSOCO1 | -1.65 ± 0.09 | 1.75 ± 0.09
CC(OC=N)OCBr | CC(NC=O)OCBr | -0.52 ± 0.02 | 2.31 ± 0.02
CC1(F)CSC2=C1C2 | CC1=C2CC2(F)SC1 | -0.23 ± 0.03 | 2.42 ± 0.02
N#CC1=C(O)CCO1 | N#CC(=O)C1(O)CC1 | 0.30 ± 0.03 | 2.44 ± 0.09
C=C(C#N)C(C)(F)OC | CO/C(C)=C(/C#N)CF | 0.24 ± 0.03 | 2.50 ± 0.03
OC=C=CS | C#CC(O)S | 0.17 ± 0.02 | 2.54 ± 0.02
NCCCSC=O | NCCCOC=S | 0.45 ± 0.02 | 2.60 ± 0.02
O/C(=C\C[SiH3])C1(F)CNN1 | OC1=C(F)NNCC1C[SiH3] | -0.48 ± 0.03 | 2.61 ± 0.09
OC1C=CSC1 | OC1C=CCS1 | 0.01 ± 0.02 | 2.86 ± 0.02
C=C(CC)C(C)C(N)N | C/C=C(/CC)CC(N)N | -0.02 ± 0.03 | 2.94 ± 0.03
C=C(C)O/C=N/C | C/N=C/CC(C)=O | -0.59 ± 0.02 | 2.97 ± 0.02